Loss of acetaldehyde: 6 computed examples (gas phase, electronic energies; products apart; closed-shell steps only; machine-learned potential)

(barrier, reaction energy; kJ/mol)
CB(C)C(C)(C)C(C)O → CB(C)C(C)C.CC=O: 352 ± 3, +60 ± 3
CCON(C)B(O)OC → CC=O.CNB(O)OC: 248 ± 9, -140 ± 3
C#CC(C)(CO)OC=C → C#CC(=C)CO.CC=O: 195 ± 2, +21 ± 2
CSC[C@H](Br)[C@@H](C)O → CC=O.CSCCBr: 394 ± 2, +67 ± 2
CCOC(=O)C(C)/C(C)=N/C → C/N=C(\C)C(C)[C]O.CC=O: 447 ± 3, +342 ± 3
C[C@H](O)O[Si@H](C)C1=[S+][BH2-]1 → CC=O.C[SiH](O)C1=[S+][BH2-]1: 128 ± 3, +45 ± 3